Isomers, calculated energies in kcal/mol (electronic energies, gas phase; best shapes found; machine-learned potential, ±0.5 kcal/mol)

CC(C#N)C(=O)O  0.0
N#CC1CC1(O)O  33.6
CC1(C(=O)O)C=N1  37.7

---

C/C(C=O)=N\Cl  0.0
CC1=NOC1Cl  26.8
CC1=CON1Cl  62.1